Loss of hydrogen: 10 computed examples (gas phase, electronic energies; products apart; closed-shell steps only; machine-learned potential)

(reaction energy, barrier; eV)
CN1[C@H](O)[C@H]1F → CN1C(=O)C1F.[H][H]: 1.16 ± 0.02, 4.09 ± 0.02
NC1=NCCC1Cl → N=C1N=CCC1Cl.[H][H]: 1.67 ± 0.02, 4.29 ± 0.02
CC(S)NCS → CC(=S)NCS.[H][H]: 0.60 ± 0.02, 3.30 ± 0.02
CBOCC(C)=O → CB1CC(=O)CO1.[H][H]: 0.39 ± 0.02, 2.29 ± 0.02
O[C@H]1CC[C@H](O)C1 → O=C1CCC(O)C1.[H][H]: 0.83 ± 0.01, 3.93 ± 0.01
CC1(C)CCNC1 → CC1(C)CC=NC1.[H][H]: 1.06 ± 0.02, 4.46 ± 0.02
CC(C)/C(N)=C(/N)OCS → CC(C)C(=N)C(=N)OCS.[H][H]: 0.96 ± 0.03, 3.21 ± 0.03
CC1=C(Cl)C(C)OC1 → Cc1coc(C)c1Cl.[H][H]: 0.74 ± 0.02, 2.44 ± 0.02
NC(N)CSCS → NC(N)CSC=S.[H][H]: 1.25 ± 0.02, 3.61 ± 0.02
C=C(CC)C(N)[SiH3] → C=C1CC[SiH2]C1N.[H][H]: 0.61 ± 0.02, 3.61 ± 0.02